Computed activation energies (electronic energies, gas phase; relative to separate molecules; closed-shell steps only; machine-learned potential)

From C1=NC2CN2N1.FC1=NOCS1
* F[C@]1(N2C=N[C@@H]3CN32)NOCS1, Ea = 45.9 ± 0.9 kcal/mol


From C=C1CC=C1OCO
* C=C1CCC1=O.C=O, Ea = 34.8 ± 0.3 kcal/mol
* C=C1CC=C1O.C=O, Ea = 50.4 ± 0.3 kcal/mol
* CC1=CC=C1OCO, Ea = 88.0 ± 0.3 kcal/mol
* OCOC1=C2CC2C1, Ea = 96.8 ± 0.3 kcal/mol


From BrC#CC1=NS[C]1.C=C(BO)CC
* C=C(CC)B(O)/C(=C/Br)C1=NS[C]1, Ea = 22.9 ± 0.9 kcal/mol
* C=C(CC)B(O)C(Br)=C=C1C2SN12, Ea = 38.7 ± 0.9 kcal/mol


From C=C(O)CC(=O)C(C)(C)OC
* C=C(O)C(C)(C)OC.C=C=O, Ea = 43.9 ± 0.5 kcal/mol
* COC(C)(C)C(=O)CC(C)=O, Ea = 60.6 ± 0.5 kcal/mol
* C=C(O)/C=C(\O)C(C)(C)OC, Ea = 69.3 ± 0.5 kcal/mol
* C=C=CC(=O)C(C)(C)OC.O, Ea = 80.7 ± 0.4 kcal/mol